Calculated reactions, lowest barriers found (gas phase, electronic energies; products apart; closed-shell steps only; from a machine-learned potential)

**C[C@@H]1C=C[C@@H](O)O1**
1. CC(O)/C=C\C=O; barrier 187 ± 1 kJ/mol   ΔE +28 ± 1 kJ/mol
2. Cc1ccco1.O; barrier 261 ± 2 kJ/mol   ΔE -10 ± 1 kJ/mol  (loss of water)
3. CC(=O)C/C=C\O; barrier 290 ± 1 kJ/mol   ΔE -16 ± 1 kJ/mol
4. C=CC(C)OC=O; barrier 357 ± 1 kJ/mol   ΔE -15 ± 1 kJ/mol

---

**CCOC1(Cl)CN=C1C**
1. CCOC1=CN=C1C.Cl; barrier 230 ± 3 kJ/mol   ΔE +210 ± 3 kJ/mol  (loss of hydrogen chloride)
2. C=C(Cl)OCC.CC#N; barrier 249 ± 9 kJ/mol   ΔE -5 ± 3 kJ/mol  (retro-[2+2] cycloaddition)
3. C=C1NCC1(Cl)OCC; barrier 331 ± 3 kJ/mol   ΔE +33 ± 3 kJ/mol  ([1,3] hydrogen shift)
4. CCO[C@@H]1C(C)=N[C@@H]1Cl; barrier 371 ± 3 kJ/mol   ΔE +15 ± 3 kJ/mol
5. C=C=NCC(Cl)OCC; barrier 424 ± 3 kJ/mol   ΔE +35 ± 3 kJ/mol

---

**OCc1cc(C(F)F)no1**
1. C=O.FC(F)c1ccon1; barrier 399 ± 3 kJ/mol   ΔE +84 ± 3 kJ/mol  (loss of formaldehyde)
2. OC=C=C/C(=N\O)C(F)F; barrier 401 ± 3 kJ/mol   ΔE +175 ± 3 kJ/mol